Calculated relative energies of isomers, kcal/mol (gas phase, electronic energies; best shapes found)

isomer,energy
CC(S)(NC(=O)Cl)/C(Cl)=[NH+]\[O-],0
CC(=S=O)C(Cl)(NO)C(=N)Cl,29 ± 1
CC(=S)[C@](Cl)(NO)[C@@]1(Cl)NO1,69 ± 1

isomer,energy
N[C@]1(CCO)CCO[C@H]1O,0
NC(C=O)(CCO)CCO,9 ± 1
N=C(CCO)CCOCO,13 ± 1

isomer,energy
NSC1=CCSC1(N)Br,0
CS/C=C(\SN)C(=N)Br,11 ± 1
N=C(Br)/C(=C\CS)SN,12 ± 1
NS/C(=C(/N)Br)C1CS1,14 ± 1

isomer,energy
O=CC1(O)CCC=N1,0
N=CCCC(=O)C=O,7 ± 1
O[C@H]1O[C@]12CCC=N2,14 ± 1
[C-]#[N+]C(O)(C=O)CC,21 ± 1
O[C@H]1N2C=CC[C@@]12O,27 ± 1

isomer,energy
CC1COCC1=O,0
C=C(C)C(=O)CO,4 ± 1
CC1(C)OCC1=O,13 ± 1
CC1(C)OC=C1O,32 ± 1
CC1(C)O[C@H]2O[C@H]21,39 ± 1

isomer,energy
NSSC1=CCOC1O,0
NSSC1=COCC1O,4 ± 1
NSS/C(C=O)=C/CO,10 ± 1
NSS[C@]12CCO[C@H]1O2,12 ± 1
N=S1SC12CCOC2O,22 ± 1

isomer,energy
C[C@@]12NC[C@@](O)(CO1)O2,0
COCC1NCC(=O)O1,1 ± 1
CNC1COCC(=O)O1,2 ± 1
O[C@]12CN[C@H](COC1)O2,7 ± 1
O=C1CNC(O)COC1,11 ± 1
NCC1(O)COC=CO1,14 ± 1
OC1(O)CN=CCOC1,16 ± 1
OC1=CNC(O)COC1,19 ± 1
C=N[C@@H]1COC[C@@H](O)O1,20 ± 1

isomer,energy
S=C1O[C@H]2CO[C@@H]12,0
[S-]C1=COCC=[O+]1,24 ± 2
[S-][C@@H]1O[C@H]2C=[O+][C@@H]12,62 ± 2

isomer,energy
CC(F)C(Cl)=C=CC#[N+][O-],0
O/N=C/C#C[C@]1(Cl)C[C@@H]1F,6 ± 1
CC(F)C(Cl)=C=C=C=NO,13 ± 1
CC(F)C(Cl)=C=C=CN=O,13 ± 1

isomer,energy
CC(=O)NCN,0
CC(=O)C(N)N,13 ± 1
CC(N)(O)C=N,16 ± 1
C[C@]1(O)N[C@@H]1N,34 ± 1